Ring opening, calculated (electronic energies, gas phase; closed-shell steps only; from a machine-learned potential)

(barrier, reaction energy; kJ/mol)
NC1=C(Cl)COC1 → C=C(Cl)C(=[NH2+])C[O-]: 233 ± 2, 200 ± 2
CCC1(C=S)CN=C1C → C=N/C(C)=C(/C=S)CC: 143 ± 3, -18 ± 3
S=C1SN=C2CC=C1O2 → O=C1CC=C=C([S-])[S+]=N1: 149 ± 9, 39 ± 9
C=C=C1C(CN)=NC1N → C=C=C=C(CN)/N=C/N: 90 ± 3, -23 ± 3
CCC1=C(Cl)C(=O)C1(C)N → CC/C(C(Cl)=C=O)=C(/C)N: 119 ± 3, 29 ± 3
COC1=C(O)CC1 → C=C(O)C(=C)OC: 149 ± 1, -46 ± 1
C=C(C)C1=CCC1O → C=C/C(=C/O)C(=C)C: 125 ± 1, -23 ± 1